Calculated reactions (gas phase, electronic energies; closed-shell steps only; from a machine-learned potential, ±4 kJ/mol)

Reactant: CO[P+](OC)(OCC=O)[O][Al-]([Cl])([Cl])[Cl]
Product: CO[P+]1(OC)OC[C](=O)[Al-]([Cl])([Cl])[O]1.Cl
Barrier: 276 kJ/mol

Reactant: CO[P+](OC)(OCC=O)[O][Al-]([Cl])([Cl])[Cl]
Product: CO[P+](OC)(O/C=C/O)[O][Al-]([Cl])([Cl])[Cl]
Barrier: 295 kJ/mol

Reactant: CO[P+](OC)(OCC=O)[O][Al-]([Cl])([Cl])[Cl]
Product: COP1(OCC=O)([OH+][Al-]([Cl])([Cl])[Cl])CO1
Barrier: 354 kJ/mol